Calculated relative energies of isomers, kcal/mol (electronic energies, gas phase; best shapes found; from a machine-learned potential, ±0.7 kcal/mol)

C=C/C=C(/CCl)C(=O)ON=C  0.0
C=NOC(=O)C(=C)/C=C\CCl  2.3
C=NOC1=C(CCl)C=CCO1  10.2
C=NOC(=O)C1(CCl)C=CC1  10.6
C=NOC/C=C\C(=C=O)CCl  20.5
C=[N+]([O-])C/C=C\C(=C=O)CCl  22.5
C=CC(CN=O)C(=C=O)CCl  28.1

N=CC(=N)COC(O)F  0.0
NC(N)C1=COC(F)O1  0.4
N[C@H]1N[C@@]1(CF)OC=O  8.2
N[C@H]1N[C@]12CO[C@H](F)O2  10.2

COC1(OC)CCCC1F  0.0
C=C(F)C(CC)(OC)OC  20.5
COC1(OC)[C@H](C)[C@]1(C)F  25.1
CC/C(OC)=C(\F)COC  26.0

C[C@@H](N)[C@@H](F)CC=O  0.0
CN[C@H]1OCC[C@@H]1F  5.9
C[C@H]1NOCC[C@@H]1F  29.5
C=C[C@H](F)[C@@H](C)NO  44.6